Calculated reactions, lowest barriers found (gas phase, no zero-point energy; reactants and products apart; machine-learned potential, ±0.8 kcal/mol)

# C=C(Cl)N1C=C1.CC(=N)CSN
- C/C(=C/SN)NC(C)(Cl)N1C=C1: energy change -22.8 kcal/mol   activation energy 40.8 kcal/mol  (addition)


# C/C(S)=N/C1(C(C)(F)S)CC1
- CC(=S)C1(/N=C(/C)S)CC1.F: energy change 6.5 kcal/mol   activation energy 40.8 kcal/mol  (loss of hydrogen fluoride)
- CC1=NC2(CC2)C(C)(F)S1.S: energy change -6.1 kcal/mol   activation energy 48.5 kcal/mol  (loss of hydrogen sulfide)
- C=C(S)C1(/N=C(/C)S)CC1.F: energy change 13.3 kcal/mol   activation energy 55.6 kcal/mol  (loss of hydrogen fluoride)
- CC(F)=S.CC(S)N=C1CC1: energy change 34.6 kcal/mol   activation energy 64.8 kcal/mol


# CC1CC(S)=C(S)O1
- CC(O)CC(S)=C=S: energy change 15.3 kcal/mol   activation energy 44.5 kcal/mol
- CC/C=C(/S)C(=O)S: energy change -3.7 kcal/mol   activation energy 58.6 kcal/mol
- C=CCC(S)C(=O)S: energy change -0.2 kcal/mol   activation energy 65.2 kcal/mol
- C[C@H]1CC(=S)[C@@H](S)O1: energy change 3.1 kcal/mol   activation energy 73.3 kcal/mol
- C[C@H]1CC(=S)[C@H](S)O1: energy change 0.9 kcal/mol   activation energy 73.6 kcal/mol
- CC1C=C(S)C(=S)O1.[H][H]: energy change 16.2 kcal/mol   activation energy 76.6 kcal/mol  (loss of hydrogen)


# C/C(N)=C(/C=O)CCS
- CC(=N)/C(=C\O)CCS: energy change 5.1 kcal/mol   activation energy 8.0 kcal/mol  ([1,5] hydrogen shift)
- CC1(N)SCC/C1=C\O: energy change 3.6 kcal/mol   activation energy 46.9 kcal/mol
- C[C@]1(N)SCC[C@@H]1C=O: energy change -3.8 kcal/mol   activation energy 48.4 kcal/mol


# FC1=NC(F)C1.NC(=S)/N=C/P
- NC(=S)N(C=P)[C@]1(F)C[C@H](F)N1: energy change -23.1 kcal/mol   activation energy 20.6 kcal/mol  (addition)
- N/C(S)=N/[C@H](P)[C@@]1(F)CC(F)=N1: energy change -16.8 kcal/mol   activation energy 43.8 kcal/mol  (addition)
- N[C@](S)(/N=C/P)N1C(F)=C[C@H]1F: energy change 16.0 kcal/mol   activation energy 44.1 kcal/mol  (addition)
- N/C(S)=N/[C@H](P)[C@H]1C(F)=N[C@@H]1F: energy change -12.0 kcal/mol   activation energy 46.1 kcal/mol  (addition)
- N[C@](S)(/N=C/P)[C@]1(F)CC(F)=N1: energy change -5.2 kcal/mol   activation energy 56.2 kcal/mol  (addition)
- N[C@H](/N=C/P)SN1C(F)=C[C@@H]1F: energy change 21.6 kcal/mol   activation energy 62.1 kcal/mol  (addition)


# C[C@H]1O[C@H](N)N2SC[C@H]1[C@@H]2C
- C=C[C@@H](C)O[C@H](N)/[N+]([S-])=C\C: energy change 32.9 kcal/mol   activation energy 48.1 kcal/mol
- C=C[C@H]1CSN([C@@H](N)O)[C@H]1C: energy change 8.4 kcal/mol   activation energy 65.4 kcal/mol
- C=C[C@@H]1CSN[C@@H](N)O[C@@H]1C: energy change 12.6 kcal/mol   activation energy 86.8 kcal/mol